Calculated relative energies of isomers, kcal/mol (gas phase, no zero-point energy; best shapes found)

isomer,energy
F[C@@H]1CC[C@H]2C=CC[C@H]12,0.0
F[C@@H]1CC[C@@H]2CC=C[C@H]21,0.7 ± 0.6
C/C=C\C1=CC(F)CC1,1.5 ± 0.6
C/C=C\C1=CCCC1F,1.7 ± 0.6
C=C/C=C1/CCCC1F,3.2 ± 0.6
C/C=C/C1C=C(F)CC1,5.7 ± 0.6
C=C[C@H]1[C@@H]2CC[C@@H](F)[C@H]12,11.3 ± 0.6

isomer,energy
CC1(C)O[C@@H]2CC[C@@]1(C)C2,0.0
CC(C)(C)C1=CCC(O)C1,6.3 ± 0.4
CC(C)(C)C1=CC(O)CC1,6.6 ± 0.4
CC(C)(C)C1(O)CC=CC1,7.4 ± 0.4
C=CCCC(=O)C(C)(C)C,11.6 ± 0.4
C=C(CCC=O)C(C)(C)C,17.2 ± 0.4
CC(C)(C)[C@]12CC[C@H](C1)O2,22.6 ± 0.4

isomer,energy
C=C(Cl)C(O)N(C)C,0.0
CN(C)/C=C(\Cl)CO,3.4 ± 0.6
CN(C)[C@H]1OC[C@@H]1Cl,8.1 ± 0.6
CN(C)CC1(Cl)CO1,15.3 ± 0.6
C=[N+](C)[CH-]C(Cl)CO,23.2 ± 0.6

isomer,energy
CC1=COC(C)C(C)=N1,0.0
C/C=C(C)\N=C(\C)C=O,8.2 ± 0.6
C=CO[C@H]1C(C)=N[C@@H]1C,28.5 ± 0.6
CC1=N[C@]2(C)[C@H](C)O[C@H]12,29.7 ± 0.6

isomer,energy
C[C@@H]1O[C@H](C)[C@H](N)O1,0.0
C[C@@H](O)O[C@H](C)C=N,11.1 ± 0.6
CC(C)OC(N)C=O,11.8 ± 0.6
C=C[C@H](N)O[C@H](C)O,14.8 ± 0.6
C=CO[C@H](C)[C@H](N)O,15.7 ± 0.6

isomer,energy
CCC(CCl)C(C)=N,0.0
C=C(N)C(CC)CCl,4.7 ± 0.6
C=C([NH3+])[C-](CC)CCl,62.9 ± 0.6
[CH-]=C([NH3+])C(CC)CCl,76.0 ± 0.6

isomer,energy
C[SiH]1C(=O)C(F)=C1O,0.0
C[SiH]1O/C1=C(\F)C=O,3.4 ± 0.6
C[Si@@H]1C(=O)[C@@H](F)C1=O,13.8 ± 0.6
C[SiH2]C(=O)C(F)=C=O,16.1 ± 0.6
C[SiH2]C1=C(F)C(=O)O1,18.4 ± 0.6
C[Si@H]1C(=O)[C@@]1(F)C=O,34.1 ± 0.6
C[SiH2]O[C]C(F)=C=O,54.7 ± 2.1

isomer,energy
COB1CC(C)O1,0.0
C=C(C)OBOC,8.4 ± 0.5
COBCC(C)=O,22.8 ± 0.5
COB/C=C(\C)O,27.5 ± 0.5
C=C(O)CBOC,35.7 ± 0.5

isomer,energy
C=C(C)C(=C=O)C=C=O,0.0
CC1CC(=O)C1=C=C=O,14.2 ± 0.4
C=CCC(=O)C=C=C=O,16.7 ± 0.4
C=CCC(=O)C#CC=O,20.9 ± 0.4
CC1C=C(O)C1=C=C=O,21.8 ± 0.4

isomer,energy
C/C=C/C(=O)C(C)N,0.0
C/C=C/C(O)=C(/C)N,8.0 ± 0.6
CC[C@H]1N[C@H](C)C1=O,9.8 ± 0.6
CC=C=C(O)C(C)N,25.1 ± 0.6
C[C@H]1C=C([O-])[C@@H](C)[NH2+]1,25.7 ± 0.6